Easiest reactions found, calculated (gas phase, electronic energies; products apart; closed-shell steps only)

Start: O=C1CC(Br)CO1
  Br.O=C1C=CCO1   ΔE = 16 ± 1 kcal/mol, activation energy 56 ± 1 kcal/mol  (loss of hydrogen bromide)
  Br.O=C1CC=CO1   ΔE = 18 ± 1 kcal/mol, activation energy 61 ± 1 kcal/mol  (loss of hydrogen bromide)
  O=C1CCC(Br)O1   ΔE = -3 ± 1 kcal/mol, activation energy 68 ± 1 kcal/mol
  OC1=CC(Br)CO1   ΔE = 20 ± 1 kcal/mol, activation energy 77 ± 1 kcal/mol  ([1,3] hydrogen shift)
  O=C=CC(Br)CO   ΔE = 29 ± 1 kcal/mol, activation energy 79 ± 1 kcal/mol
  O=CCC(Br)C=O   ΔE = 21 ± 1 kcal/mol, activation energy 80 ± 1 kcal/mol
  O=C1OCC1CBr   ΔE = 15 ± 1 kcal/mol, activation energy 81 ± 1 kcal/mol
  C=C(Br)CC(=O)O   ΔE = 7 ± 1 kcal/mol, activation energy 90 ± 1 kcal/mol
  O[C@@]12C[C@]1(Br)CO2   ΔE = 59 ± 1 kcal/mol, activation energy 110 ± 2 kcal/mol
Start: CC(=O)[C@@H]1C(=O)OC[C@H]1S
  CC(=O)[C@@H]1C(=O)S[C@@H]1CO   ΔE = 13 ± 1 kcal/mol, activation energy 55 ± 1 kcal/mol
  C[C@]1(O)S[C@@H]2COC(=O)[C@H]21   ΔE = 33 ± 1 kcal/mol, activation energy 55 ± 1 kcal/mol
  C=C1O[C@]2(O)OC[C@@H](S)[C@H]12   ΔE = 35 ± 1 kcal/mol, activation energy 63 ± 1 kcal/mol
  CC(=O)[C@H]1[C@H]2CO[C@]1(O)S2   ΔE = 31 ± 1 kcal/mol, activation energy 65 ± 1 kcal/mol
  CC(=O)C1=C(O)OCC1S   ΔE = 15 ± 1 kcal/mol, activation energy 73 ± 1 kcal/mol  ([1,3] hydrogen shift)
  CC(=O)[C@H](C=O)[C@H](S)C=O   ΔE = 23 ± 1 kcal/mol, activation energy 83 ± 1 kcal/mol
Start: C=CC[C@@H]1COC(=O)[C@H]1Br
  Br.C=CCC1=CC(=O)OC1   ΔE = 12 ± 1 kcal/mol, activation energy 59 ± 1 kcal/mol  (loss of hydrogen bromide)
  C=CC.O=C1OC=CC1Br   ΔE = 24 ± 1 kcal/mol, activation energy 59 ± 1 kcal/mol  (loss of propene)
  O=C1[C@@H]2COC[C@@H](C2)[C@@H]1Br   ΔE = -1 ± 1 kcal/mol, activation energy 66 ± 1 kcal/mol
  C=CCC1COC(O)=C1Br   ΔE = 24 ± 1 kcal/mol, activation energy 79 ± 1 kcal/mol  ([1,3] hydrogen shift)
  C=CC[C@H](C=O)[C@H](Br)C=O   ΔE = 19 ± 1 kcal/mol, activation energy 84 ± 1 kcal/mol
  C=C1C[C@@H]2CO[C@@]1(O)[C@H]2Br   ΔE = 9 ± 1 kcal/mol, activation energy 87 ± 1 kcal/mol